Easiest reactions found, calculated (electronic energies, gas phase; relative to separate molecules; ±4 kJ/mol)

Start: C=CC(N)CC.NN1C/C1=C/O

| product | barrier (kJ/mol) | reaction energy (kJ/mol) | kind |
|---|---|---|---|
| CC[C@@H](N)CC[C@]1(C=O)CN1N | 132 | -188 | addition |
| CC/C(N)=C\C[C@@H](O)[C@H]1CN1N | 148 | -184 | addition |
| C=C[C@@H](CC)N[C@]1(CO)CN1N | 271 | -130 | addition |